Computed activation energies (gas phase, electronic energies; relative to separate molecules; closed-shell steps only)

From CCCN1CS1.NC1(O)COC1
  CCCN1CS1.N.O=C1COC1   activation energy 30.0 ± 0.8 kcal/mol  (loss of ammonia)

From N[Si@@H]1CC[C@H](CCl)C1
  C=C1CC[SiH](N)C1.Cl   activation energy 59.8 ± 0.6 kcal/mol  (loss of hydrogen chloride)
  [NH3+][Si@H]1[CH-][C@@H](CCl)CC1   activation energy 67.5 ± 0.6 kcal/mol  ([1,3] hydrogen shift)
  CCC(CCl)C[SiH]=N   activation energy 77.6 ± 0.6 kcal/mol
  CC(CCl)CC[SiH]=N   activation energy 80.4 ± 0.6 kcal/mol
  CC[SiH](N)C/C=C/Cl   activation energy 113.2 ± 0.6 kcal/mol

From CC1(SC#N)CC1
  C=C(C)CN=C=S   activation energy 51.9 ± 0.5 kcal/mol
  C=C(C)CSC#N   activation energy 57.0 ± 0.6 kcal/mol
  C=C1CC1.N=C=S   activation energy 57.0 ± 0.5 kcal/mol
  CC1=CC1.N=C=S   activation energy 60.2 ± 0.5 kcal/mol
  CC1=[S+]CC1.[C-]#N   activation energy 63.6 ± 2.1 kcal/mol  (loss of cyanide)
  CC1(C2=NS2)CC1   activation energy 69.2 ± 2.1 kcal/mol
  C=C1CC1.N#CS   activation energy 69.2 ± 0.5 kcal/mol

From CC[C@@H](P)[C@](C)(N)F
  CCC(P)C(C)=N.F   activation energy 39.7 ± 0.6 kcal/mol  (loss of hydrogen fluoride)
  C=C(N)C(P)CC.F   activation energy 40.4 ± 0.6 kcal/mol  (loss of hydrogen fluoride)
  CC/C(P)=C(\C)N.F   activation energy 41.5 ± 0.6 kcal/mol  (loss of hydrogen fluoride)
  C=C(F)C(P)CC.N   activation energy 79.9 ± 0.6 kcal/mol  (loss of ammonia)
  CC(=N)F.CCCP   activation energy 98.4 ± 0.6 kcal/mol